Loss of acetaldehyde: 10 computed examples (gas phase, no zero-point energy; products apart; closed-shell steps only; from a machine-learned potential, ±2 kJ/mol)

reaction energy, barrier in kJ/mol
CCOC(CC)(OC)C(C)=O | CC/C(OC)=C(/C)O.CC=O | 94 | 272
CC[C@](F)(C=O)[C@@H](C)O | CC/C(F)=C/O.CC=O | 99 | 176
C[C@H](O)[C@@](S)(CP)CBr | CC=O.PCC(S)CBr | 61 | 379
CC[C@](C)(Br)C[C@@H](C)O | CC=O.CCC(C)(C)Br | 51 | 382
C[C@@H](CN)[C@H](C)O | CC=O.CCCN | 70 | 392
C#C/C=C(\C)[C@H](C)[C@H](C)O | C#C/C=C(\C)CC.CC=O | 57 | 371
C[C@H](O)[C@H](Cl)C#N | CC=O.N#CCCl | 70 | 321
C[C@@H](F)OC(=O)[C@H](C)N | CC(N)C(=O)F.CC=O | 71 | 219
C=CO[C@H](C)[C@H](O)SC | C/C=C(/O)SC.CC=O | 24 | 214
CO[C@H](C)O[C@H](O)OC | CC=O.COC(O)OC | 49 | 358